Easiest reactions found, calculated (electronic energies, gas phase; reactants and products apart)

Reactant: C=C(F)CC/C(N)=C/N=O
Product: C=C(F)CCC(=N)/C=N\O
Barrier: 2.8 ± 0.7 kcal/mol
Reaction energy: -6.1 ± 0.7 kcal/mol

Reactant: C=C(F)CC/C(N)=C/N=O
Product: C[C@]1(F)CCC(=N)[C@@H]1N=O
Barrier: 57.7 ± 0.7 kcal/mol
Reaction energy: -9.2 ± 0.7 kcal/mol

Reactant: C=C(F)CC/C(N)=C/N=O
Product: N=C1CC[C@H](F)C[C@H]1N=O
Barrier: 65.3 ± 2.1 kcal/mol
Reaction energy: -10.2 ± 0.7 kcal/mol

Reactant: C=C(F)CC/C(N)=C/N=O
Product: C[C@]1(F)CC=C(N)[C@@H]1N=O
Barrier: 76.3 ± 2.1 kcal/mol
Reaction energy: -8.3 ± 0.7 kcal/mol

Reactant: C=C1BN2CC2/C1=N/C
Product: C=NC1=C(C)BN2CC12
Barrier: 28.8 ± 0.6 kcal/mol
Reaction energy: -6.9 ± 0.6 kcal/mol

Reactant: C=C(CCN)P(C)C
Product: C=C(C)P(C)C.C=N
Barrier: 50.2 ± 0.6 kcal/mol
Reaction energy: 21.7 ± 0.6 kcal/mol

Reactant: C=C(CCN)P(C)C
Product: CP(C)C1CCNC1
Barrier: 60.0 ± 0.6 kcal/mol
Reaction energy: -8.8 ± 0.6 kcal/mol

Reactant: C=C(CCN)P(C)C
Product: C=CC(=C)P(C)C.N
Barrier: 66.7 ± 0.6 kcal/mol
Reaction energy: 12.3 ± 0.6 kcal/mol

Reactant: C=C(CCN)P(C)C
Product: CP(C)C1(C)CCN1
Barrier: 74.0 ± 0.6 kcal/mol
Reaction energy: 7.8 ± 0.6 kcal/mol

Reactant: C=CCN(C)C(N)(N)[SiH2]F
Product: C=CCN(C)C(=N)[SiH2]F.N
Barrier: 46.4 ± 0.7 kcal/mol
Reaction energy: 1.5 ± 0.7 kcal/mol

Reactant: C=CCN(C)C(N)(N)[SiH2]F
Product: C=CCNC.N=C(N)[SiH2]F
Barrier: 49.5 ± 0.7 kcal/mol
Reaction energy: 6.3 ± 0.7 kcal/mol

Reactant: C=CCN(C)C(N)(N)[SiH2]F
Product: C=CC[NH+](C)C(N)(N)[SiH-]F
Barrier: 52.8 ± 0.7 kcal/mol
Reaction energy: 37.0 ± 0.7 kcal/mol

Reactant: C=CCN(C)C(N)(N)[SiH2]F
Product: C=CC.C=NC(N)(N)[SiH2]F
Barrier: 58.9 ± 0.7 kcal/mol
Reaction energy: 11.9 ± 0.7 kcal/mol

Reactant: C=CCN(C)C(N)(N)[SiH2]F
Product: C=CCN(C)C(N)([NH3+])[SiH-]F
Barrier: 59.1 ± 0.7 kcal/mol
Reaction energy: 41.8 ± 0.7 kcal/mol

Reactant: OC1=COCC1.OOCP
Product: O[C@H]1CCO[C@@H]1OOCP
Barrier: 38.2 ± 0.7 kcal/mol
Reaction energy: -26.4 ± 0.7 kcal/mol

Reactant: OC1=COCC1.OOCP
Product: OC1(OOCP)CCOC1
Barrier: 39.1 ± 0.7 kcal/mol
Reaction energy: -28.7 ± 0.7 kcal/mol

Reactant: OC1=COCC1.OOCP
Product: OOCPC1(O)CCOC1
Barrier: 46.3 ± 0.7 kcal/mol
Reaction energy: -28.1 ± 0.7 kcal/mol

Reactant: C#CC(CCS)SC
Product: C=C=CCCS.C=S
Barrier: 43.0 ± 0.6 kcal/mol
Reaction energy: 25.6 ± 0.6 kcal/mol

Reactant: C#CC(CCS)SC
Product: C=C=CSC.C=CS
Barrier: 56.8 ± 0.6 kcal/mol
Reaction energy: 22.2 ± 0.6 kcal/mol

Reactant: C#CC(CCS)SC
Product: C[S+]1[C-]2CSCCC21
Barrier: 57.7 ± 2.1 kcal/mol
Reaction energy: 23.6 ± 0.6 kcal/mol

Reactant: C#CC(CCS)SC
Product: C[S+]1C=[C-]C1CCS
Barrier: 58.4 ± 0.6 kcal/mol
Reaction energy: 57.2 ± 0.6 kcal/mol

Reactant: C#CC(CCS)SC
Product: C=C1SCCC1SC
Barrier: 60.6 ± 2.1 kcal/mol
Reaction energy: -34.9 ± 0.6 kcal/mol